Calculated reaction path (electronic energies, gas phase; ±0.03 eV)

CC(C)(O)O/C(O)=C/F → CC(C)=O.O=C(O)CF (loss of acetone)

Start (Å)
C 0.50 1.79 -0.31
C -0.40 0.58 -0.36
C -1.87 0.93 -0.30
O -0.07 -0.14 -1.51
O -0.21 -0.26 0.82
C 0.84 -1.10 0.82
O 2.06 -0.52 0.83
C 0.64 -2.42 0.87
F 1.73 -3.22 0.99
H 0.25 2.45 -1.14
H 1.54 1.49 -0.40
H 0.36 2.31 0.63
H -2.47 0.03 -0.39
H -2.11 1.61 -1.12
H -2.10 1.41 0.65
H -0.69 -0.86 -1.61
H 2.72 -1.23 0.82
H -0.31 -2.92 0.89

Saddle point (Å), 0.87 eV above the start
C 0.32 2.02 -0.46
C -0.39 0.70 -0.50
C -1.85 0.69 -0.18
O 0.04 -0.15 -1.39
O 0.21 0.04 1.12
C 0.93 -0.99 0.98
O 2.22 -0.91 1.33
C 0.46 -2.09 0.25
F 1.37 -3.10 0.09
H -0.02 2.60 -1.32
H 1.39 1.87 -0.54
H 0.08 2.56 0.45
H -2.21 -0.34 -0.10
H -2.38 1.17 -1.00
H -2.06 1.22 0.74
H 0.21 -1.15 -0.89
H 2.62 -1.77 1.16
H -0.54 -2.44 0.42

Product (Å), -1.07 eV from the start
C 0.32 2.07 -0.90
C -0.49 0.82 -1.16
C -1.94 0.88 -0.77
O 0.01 -0.18 -1.62
O 0.13 -0.04 1.63
C 0.91 -0.93 1.45
O 2.19 -0.85 1.84
C 0.52 -2.21 0.76
F 1.57 -3.12 0.78
H -0.16 2.93 -1.35
H 1.32 1.95 -1.30
H 0.37 2.23 0.18
H -2.44 -0.05 -1.06
H -2.43 1.73 -1.24
H -2.01 1.00 0.31
H 0.27 -1.98 -0.27
H 2.63 -1.67 1.61
H -0.33 -2.65 1.27

Bond lengths, start to saddle to product (Å; atoms in order): C2–O5 1.46, 1.85, 2.98; O4–H16 0.96, 1.14, 2.27; C8–H16 3.22, 1.49, 1.09